Isomers, calculated energies in eV (gas phase, electronic energies; best shapes found; ±0.02 eV)

| isomer | energy |
|---|---|
| C/C=C/C(F)=C(\C)N | 0.00 |
| C=C/C(F)=C(/N)CC | 0.11 |
| CC/C=C(/F)C(C)=N | 0.11 |
| C=C(N)/C(F)=C\CC | 0.26 |
| CCC1CC(N)=C1F | 0.54 |